Dissociation, calculated barrier and reaction energy (gas phase, electronic energies; products in contact; machine-learned potential)

(barrier, reaction energy; kcal/mol)
C#CN1CNC(N)(Cl)O1 | C#CN1C[NH+]=C(N)O1.[Cl-] | 6.9 ± 0.6 | -9.4 ± 0.7
CCC(N)(Br)CC#CO | CCC(=[NH2+])CC#CO.[Br-] | 13.4 ± 0.6 | 0.7 ± 0.6
C/C=N/NC(Br)(CCO)PC | C/C=N/[NH+]=C(\CCO)PC.[Br-] | 13.4 ± 0.8 | 1.3 ± 0.8
CN[C@]1(Cl)CCN=C[C@@H]1C | C/[NH+]=C1\CCN=CC1C.[Cl-] | 17.4 ± 0.7 | 5.4 ± 0.7
C/N=C1\C=C(Cl)CC1(N)Br | C/N=C1\C=C(Cl)CC1=[NH2+].[Br-] | 19.7 ± 0.7 | 7.0 ± 0.7
C=C1N=C=C(N)C1(Br)OC | C=C1[N+]#CC(N)=C1Br.C[O-] | 35.7 ± 2.1 | 32.7 ± 2.2